Isomers, calculated energies in kcal/mol (gas phase, electronic energies; best shapes found; ±0.6 kcal/mol)

| isomer | energy |
|---|---|
| C/C=C1\C[SiH2]ON=C1C | 0 |
| C=C1NO[SiH2]C/C1=C\C | 9 |
| C/C=C1\C[SiH2][N+]([O-])=C1C | 13 |
| C/C=C1\C[SiH2]C\C1=N/O | 20 |
| C=C(N=O)/C(=C/C)C[SiH3] | 59 |
| CC1CC(N=O)=C1C[SiH3] | 61 |
| C=C(N=O)C1(CC)C[SiH2]1 | 69 |

---

| isomer | energy |
|---|---|
| C=C1CCNNCC1 | 0 |
| C=C(C)CC/N=N/C | 3 |
| C=NNCCC(=C)C | 5 |

---

| isomer | energy |
|---|---|
| OC1OCNP1 | 0 |
| O=CPNCO | 5 |
| O/C=P\NCO | 8 |
| O/C=P/NCO | 13 |
| C=NPC(O)O | 14 |

---

| isomer | energy |
|---|---|
| C/N=C1/CCC1(C)OC | 0 |
| C=C/C(NC)=C(\C)OC | 2 |
| CNC1=CCC1(C)OC | 4 |
| COC1(C)CC=[C-][NH+]1C | 40 |

---

| isomer | energy |
|---|---|
| CP(C)N=C=CC=O | 0 |
| CP(C)c1ccon1 | 10 |
| CP(C)C1=NC1C=O | 23 |
| CP1CN2OCC=C21 | 54 |

---

| isomer | energy |
|---|---|
| O=C1NCC(Br)O1 | 0 |
| O=CNCC(=O)Br | 5 |
| O=CCNC(=O)Br | 8 |
| OC1=NCC(Br)O1 | 15 |